Computed reactions and their energies (gas phase, no zero-point energy; products apart; closed-shell steps only; machine-learned potential, ±3 kJ/mol)

reactant: CCC(CC)(CC#N)NO
product: CCC1(CC)CC(=N)ON1
reaction energy: -17 kJ/mol

reactant: CCC(CC)(CC#N)NO
product: CCC1(CC)CC(=N)N1O
reaction energy: 49 kJ/mol

reactant: CCC(CC)(CC#N)NO
product: CC[C@]1(NO)C[C]N[C@H]1C
reaction energy: 157 kJ/mol

reactant: CCC(CC)(CC#N)NO
product: CCC(C=C=N)(CC)NO
reaction energy: 115 kJ/mol

reactant: CCC(CC)(CC#N)NO
product: CC.CC/C(CC#N)=N\O
reaction energy: 35 kJ/mol